Isomers by computed energy, kJ/mol (electronic energies, gas phase; best shapes found; ±2 kJ/mol)

isomer,energy
O[SiH2]CCCC1CCC1,0
CCCO[SiH2]C1CCC1,47
OCCC[SiH2]C1CCC1,152

isomer,energy
CC1CCCCN1,0
C[C@@H]1CC[C@@H](C)N1,15
C=CCCC(C)N,71